Computed activation energies (electronic energies, gas phase; relative to separate molecules)

Reactant: C=CC(N)(O)/C=C/C
Product: C=CC(=O)/C=C/C.N
Barrier: 39.0 ± 0.6 kcal/mol

Reactant: C=CC(N)(O)/C=C/C
Product: C=CC(=N)/C=C/C.O
Barrier: 49.1 ± 0.6 kcal/mol

Reactant: C=CC(N)(O)/C=C/C
Product: C=CC(N)=C=CC.O
Barrier: 62.5 ± 0.7 kcal/mol

Reactant: C=CC(N)(O)/C=C/C
Product: C/C=C/C(N)=O.C=C
Barrier: 71.8 ± 0.6 kcal/mol

Reactant: C=CC(N)(O)/C=C/C
Product: C=CC.C=CC(N)=O
Barrier: 72.5 ± 0.6 kcal/mol

Reactant: C=CC(N)(O)/C=C/C
Product: C/C=C/[C@]1(O)N[C@H]1C
Barrier: 74.5 ± 0.6 kcal/mol

Reactant: C=C(O)C(C)(F)N(C)C
Product: C=C(O)C(=C)N(C)C.F
Barrier: 40.6 ± 0.6 kcal/mol

Reactant: C=C(O)C(C)(F)N(C)C
Product: C/C(=C(/O)CF)N(C)C
Barrier: 54.4 ± 0.6 kcal/mol

Reactant: C=C(O)C(C)(F)N(C)C
Product: CC(=O)C(C)(F)N(C)C
Barrier: 63.5 ± 0.6 kcal/mol

Reactant: C=C(O)C(C)(F)N(C)C
Product: C=C(O)C(=C)F.CNC
Barrier: 73.8 ± 0.6 kcal/mol

Reactant: C=C(O)C(C)(F)N(C)C
Product: C=C=O.CC(F)N(C)C
Barrier: 99.0 ± 0.7 kcal/mol

Reactant: CNC#CCN
Product: C=C=C=NC.N
Barrier: 51.7 ± 0.4 kcal/mol

Reactant: CNC#CCN
Product: C/N=C\[C-]1C[NH2+]1
Barrier: 73.8 ± 0.4 kcal/mol

Reactant: CNC#CCN
Product: CNC=C=CN
Barrier: 74.5 ± 0.4 kcal/mol

Reactant: CNC#CCN
Product: C/N=C\C=C/N
Barrier: 75.1 ± 0.4 kcal/mol

Reactant: CNC#CCN
Product: C#CNC.C=N
Barrier: 79.5 ± 0.4 kcal/mol

Reactant: CNC#CCN
Product: CN=C=C=CN.[H][H]
Barrier: 80.5 ± 0.4 kcal/mol

Reactant: CC(S)/C=C/O.FC1N=CCO1
Product: C[C@H](S)[C@H](C=O)[C@@H]1CO[C@@H](F)N1
Barrier: 14.6 ± 0.8 kcal/mol

Reactant: CC(S)/C=C/O.FC1N=CCO1
Product: C[C@H](S)[C@@H](C=O)N1CCO[C@@H]1F
Barrier: 35.3 ± 0.9 kcal/mol

Reactant: CC(S)/C=C/O.FC1N=CCO1
Product: C[C@H](S)[C@H](CO)N1C=CO[C@@H]1F
Barrier: 43.3 ± 0.9 kcal/mol

Reactant: CC(S)/C=C/O.FC1N=CCO1
Product: C[C@H](S)C[C@@H](O)[C@H]1COC(F)=N1
Barrier: 44.3 ± 0.8 kcal/mol

Reactant: CC(S)/C=C/O.FC1N=CCO1
Product: C[C@H](S)C[C@H](O)[C@@H]1COC(F)=N1
Barrier: 45.0 ± 0.8 kcal/mol